Calculated relative energies of isomers, kcal/mol (gas phase, electronic energies; best shapes found; from a machine-learned potential)

| isomer | energy |
|---|---|
| NCC1PS1 | 0.0 |
| N/C=C(\P)S | 12.3 ± 0.4 |
| NCC(=P)S | 15.2 ± 0.3 |
| NCC(P)=S | 16.7 ± 0.3 |
| PC1(S)CN1 | 31.4 ± 0.4 |

| isomer | energy |
|---|---|
| [NH3+]CCCF | 0.0 |
| CC(F)C[NH3+] | 1.1 ± 0.3 |
| CC([NH3+])CF | 2.4 ± 0.3 |

| isomer | energy |
|---|---|
| C=C1CP(O)N1C | 0.0 |
| CN=C1CP(O)C1 | 9.0 ± 0.5 |
| C=C1CPOCN1 | 10.2 ± 0.5 |
| C=NC1CP(O)C1 | 11.6 ± 0.5 |
| C=NC1(C)CP1O | 13.7 ± 0.5 |
| C=NC(=C)CPO | 20.6 ± 0.5 |

| isomer | energy |
|---|---|
| O=C(O)CCNBO | 0.0 |
| O=C(O)CC1[NH2+][BH-]1O | 33.3 ± 0.6 |
| O=C(O)C/C=[NH+]\[BH2-]O | 43.4 ± 0.6 |
| [O-]B/[NH+]=C\CC(O)O | 50.3 ± 0.6 |

| isomer | energy |
|---|---|
| FC1(CBr)CCCNC1 | 0.0 |
| C[C@H]1C[C@](F)(CBr)CN1 | 2.5 ± 0.6 |
| C=CCC(F)(CN)CBr | 14.3 ± 0.6 |
| C[C@H]1C[C@](F)(CBr)[CH-][NH2+]1 | 51.5 ± 0.6 |

| isomer | energy |
|---|---|
| COC1(C)CN=CC1=O | 0.0 |
| COC1(C)C=NC=C1O | 11.4 ± 0.6 |
| CO/C(C)=C\N=C/C=O | 19.4 ± 0.6 |
| COC1(C)CN=C=C1O | 70.8 ± 2.1 |

| isomer | energy |
|---|---|
| O=C=C1C=CCC(O)C1=S | 0.0 |
| O=C=C1CC=CC(O)C1=S | 5.1 ± 0.7 |
| O=C=CC1(S)C=CC=C1O | 15.7 ± 0.7 |
| O=C=C[C@H]1C=C[C@H](O)C1=S | 17.9 ± 0.7 |
| O=C=C=C(S)/C=C\C=C\O | 34.6 ± 0.7 |
| O=C=C1[C@H]2C=C[C@H](O)[C@@]12S | 36.1 ± 0.7 |

| isomer | energy |
|---|---|
| C[C@H]1SS[C@H](C)C(=O)S1 | 0.0 |
| CC1=C(O)SC(C)SS1 | 12.3 ± 0.6 |
| C=CC(=O)SC(C)SS | 15.2 ± 0.6 |
| C=CSSC(C)C(=O)S | 16.1 ± 0.6 |
| CC(=S)SSC(C)C=O | 17.1 ± 0.7 |
| C=CSSC(C)C(O)=S | 18.6 ± 0.6 |
| CC(=C=O)SSC(C)S | 22.1 ± 0.6 |

| isomer | energy |
|---|---|
| NC1CON=C1/N=C\O | 0.0 |
| NC1CON/C1=N\C=O | 2.7 ± 0.6 |
| NC1=C(NC=O)NOC1 | 8.2 ± 0.6 |

| isomer | energy |
|---|---|
| N=CP=N | 0.0 |
| C1=[NH+][P-]N1 | 2.0 ± 0.3 |
| NC1N=P1 | 11.8 ± 0.3 |
| N1C2NP12 | 19.4 ± 0.3 |